Calculated reactions (gas phase, electronic energies; ±0.01 eV)

COCC(C)[OH2+]
* C[OH+]CC(C)O, Ea = 0.01 eV
* CC/C=[O+]/C.O, Ea = 1.16 eV
* C=CC[OH+]C.O, Ea = 1.21 eV
* CC1C[O+]1C.O, Ea = 1.45 eV